Loss of hydrogen chloride: 6 computed examples (electronic energies, gas phase; products apart; closed-shell steps only; from a machine-learned potential, ±0.6 kcal/mol)

barrier, reaction energy in kcal/mol
CNC(C)(Cl)OCN | C/N=C(\C)OCN.Cl | 67.2 | 6.9
C[C@@H](Cl)[C@@H](O)/C(=C\F)CO | C/C=C(O)/C(=C\F)CO.Cl | 55.0 | 13.2
COC(Cl)(C=O)C=O | COC(=C=O)C=O.Cl | 59.0 | 18.2
C[C@@H]1N[C@@H](N)[C@H]1Cl | CC1=CC(N)N1.Cl | 59.6 | 19.8
C/C(CN)=C(/O)[C@@H](C)[C@@H](O)Cl | C/C(CN)=C(/O)C(C)C=O.Cl | 35.4 | 11.4
CC=C=C1[C@@H]2N[C@@H]2[C@]1(C)Cl | CC#CC1=C(C)[C@H]2N[C@@H]12.Cl | 58.1 | 22.0